Loss of formaldehyde, calculated (electronic energies, gas phase; products apart; closed-shell steps only)

(barrier, reaction energy; kcal/mol)
C=C(NN)C(O)OC>>C/C(=C/O)NN.C=O  53.3 ± 0.6  +14.8 ± 0.6
C=C/C=C(\Cl)C(C)(O)CO>>C=CC/C(Cl)=C(/C)O.C=O  53.4 ± 0.7  +25.5 ± 0.7
C#Cc1cc(CCO)on1>>C#CC1=NOC(=C)C1.C=O  53.8 ± 0.7  +39.5 ± 0.7
C=NC(=O)N(C)CO>>C=NC(=O)NC.C=O  58.0 ± 0.6  +17.2 ± 0.6
COCSC(=C=C=O)N=C=O>>C=O.CC(=C=O)C(=S)N=C=O  73.7 ± 0.8  -15.2 ± 0.8
COC(=O)c1ccno1>>C=O.O=Cc1ccno1  84.8 ± 0.6  +33.5 ± 0.6
COC(=O)c1ccno1>>C=O.O=C=C1CC=NO1  89.3 ± 0.6  +67.3 ± 0.6
C=CC(OCCCO)C(C)C>>C=CC(OCC)C(C)C.C=O  97.3 ± 0.5  +21.0 ± 0.4
COc1ccc(-c2cc([SiH3])no2)cc1>>C=O.[SiH3]c1cc(-c2ccccc2)on1  107.5 ± 1.0  +13.6 ± 1.0